Computed reactant, transition state and product (electronic energies, gas phase; ±0.7 kcal/mol)

C=C(C)[C@@H](S)[C@H](NN)OC → CC(C)=CS.CO/C=N/N

Start (Å)
C -0.28 2.29 -1.23
C -0.74 1.37 -0.38
C -2.13 0.82 -0.49
C 0.16 0.88 0.73
S -0.53 1.10 2.40
C 0.65 -0.57 0.54
N 1.25 -0.81 -0.76
N 2.43 -0.01 -0.91
O -0.43 -1.44 0.68
C -0.02 -2.77 0.95
H 0.71 2.72 -1.11
H -0.90 2.67 -2.03
H -2.70 1.04 0.41
H -2.65 1.25 -1.34
H -2.11 -0.27 -0.59
H 1.06 1.49 0.74
H -1.34 0.04 2.36
H 1.42 -0.76 1.29
H 0.57 -0.57 -1.48
H 3.07 -0.51 -1.51
H 2.21 0.87 -1.37
H 0.64 -3.14 0.16
H 0.50 -2.82 1.91
H -0.92 -3.38 1.00

Saddle point (Å), 46.2 kcal/mol above the start
C -0.12 1.36 -1.55
C -0.81 1.31 -0.30
C -2.27 1.03 -0.23
C 0.05 1.07 0.81
S -0.57 1.07 2.49
C 0.74 -0.58 0.47
N 1.40 -0.67 -0.71
N 2.65 -0.05 -0.63
O -0.39 -1.38 0.53
C -0.06 -2.76 0.64
H 0.75 2.01 -1.57
H -0.74 1.47 -2.44
H -2.71 1.43 0.68
H -2.78 1.47 -1.09
H -2.45 -0.04 -0.24
H 0.98 1.65 0.78
H -1.23 -0.09 2.38
H 1.38 -0.65 1.36
H 0.44 0.29 -1.54
H 3.06 -0.06 -1.56
H 2.58 0.93 -0.34
H 0.49 -3.09 -0.24
H 0.54 -2.94 1.53
H -1.00 -3.30 0.71

Product (Å), 4.5 kcal/mol from the start
C 0.28 1.76 -1.71
C -0.45 1.59 -0.41
C -1.72 0.79 -0.47
C 0.05 2.11 0.71
S -0.57 1.97 2.35
C 0.73 -1.30 1.07
N 1.40 -1.48 0.01
N 2.51 -0.60 -0.12
O -0.35 -2.04 1.38
C -0.63 -3.09 0.46
H 1.18 2.36 -1.60
H -0.36 2.24 -2.45
H -2.40 1.06 0.33
H -2.22 0.96 -1.42
H -1.51 -0.28 -0.40
H 0.96 2.70 0.68
H -1.33 0.88 2.17
H 0.92 -0.53 1.82
H 0.56 0.78 -2.12
H 2.80 -0.66 -1.08
H 2.20 0.36 0.05
H -0.84 -2.69 -0.53
H 0.21 -3.78 0.39
H -1.50 -3.60 0.86

Bond lengths, start to saddle to product (Å; atoms in order): C4–C6 1.54, 1.81, 3.49; N7–H19 1.02, 1.59, 3.22; C1–H19 3.00, 1.20, 1.09


OC[C@@]12CCC[C@@H]1C2 → C=C1CCCC1CO

Start (Å)
O 0.01 -1.76 -1.80
C 0.88 -0.64 -1.64
C 0.41 0.16 -0.47
C -1.01 0.72 -0.49
C -1.66 0.14 0.77
C -0.52 -0.00 1.79
C 0.71 -0.28 0.94
C 1.42 0.91 0.35
H 0.20 -2.17 -2.64
H 0.88 -0.02 -2.55
H 1.91 -0.97 -1.47
H -1.53 0.42 -1.39
H -0.99 1.81 -0.46
H -2.49 0.75 1.15
H -2.05 -0.85 0.54
H -0.39 0.91 2.37
H -0.71 -0.81 2.50
H 1.29 -1.17 1.11
H 1.14 1.89 0.71
H 2.46 0.80 0.09

Saddle point (Å), 64.0 kcal/mol above the start
O -0.09 -0.70 -2.82
C 0.66 0.09 -1.90
C -0.02 0.10 -0.59
C -1.49 0.16 -0.36
C -1.63 -0.30 1.10
C -0.35 0.19 1.77
C 0.71 0.04 0.68
C 2.09 0.31 0.95
H 0.30 -0.60 -3.69
H 0.77 1.11 -2.29
H 1.67 -0.32 -1.77
H -2.06 -0.43 -1.07
H -1.83 1.20 -0.45
H -2.53 0.08 1.58
H -1.67 -1.39 1.13
H -0.42 1.25 2.02
H -0.09 -0.36 2.68
H 0.71 -1.08 0.39
H 2.80 0.47 0.15
H 2.48 0.04 1.92

Product (Å), -7.6 kcal/mol from the start
O -0.05 -0.17 -2.91
C 0.67 0.26 -1.77
C 0.07 -0.42 -0.56
C -1.40 -0.07 -0.32
C -1.59 -0.32 1.18
C -0.31 0.26 1.78
C 0.75 -0.05 0.75
C 2.07 -0.02 0.96
H 0.33 0.24 -3.69
H 0.59 1.35 -1.64
H 1.73 0.01 -1.86
H -2.08 -0.63 -0.95
H -1.56 0.99 -0.53
H -2.50 0.12 1.58
H -1.63 -1.40 1.36
H -0.42 1.35 1.88
H -0.06 -0.14 2.76
H 0.15 -1.50 -0.71
H 2.77 -0.25 0.18
H 2.47 0.24 1.93

Bond lengths, start to saddle to product (Å; atoms in order): C3–C8 1.50, 2.62, 2.54; C7–H18 1.08, 1.16, 2.14; C3–H18 2.25, 1.70, 1.09


BC(C#C/N=N\C)N=C=C → C=C=N[C@@H]1[BH2-][C@@H]1C#[N+]N=C

Start (Å)
B 0.05 -2.08 0.09
C 0.74 -0.88 -0.68
C 0.83 -0.17 0.60
C 0.70 0.22 1.74
N 0.79 0.65 3.03
N -0.15 1.33 3.52
C -1.28 1.63 2.64
N -0.13 -0.18 -1.62
C 0.19 -0.11 -2.80
C 0.45 0.01 -4.08
H -1.13 -2.09 0.18
H 0.75 -2.89 0.60
H 1.73 -1.09 -1.08
H -0.94 2.20 1.77
H -1.73 0.70 2.28
H -2.01 2.20 3.20
H 0.99 0.87 -4.44
H 0.12 -0.74 -4.78

Saddle point (Å), 41.4 kcal/mol above the start
B -0.00 -1.69 0.32
C 0.64 -0.55 -0.53
C 0.83 0.08 0.81
C 1.27 -0.22 1.98
N 1.04 0.32 3.20
N -0.11 0.95 3.26
C -0.99 0.99 2.24
N -0.27 0.24 -1.34
C -0.16 0.29 -2.56
C -0.13 0.39 -3.86
H -1.17 -1.65 0.52
H 0.69 -2.57 0.72
H 1.60 -0.75 -1.02
H -0.02 1.01 1.12
H -1.38 0.06 1.83
H -1.67 1.83 2.28
H 0.44 1.18 -4.33
H -0.67 -0.32 -4.48

Product (Å), -19.6 kcal/mol from the start
B 0.88 -1.86 -0.25
C 1.02 -0.48 -0.96
C 1.29 -0.10 0.48
C 0.33 -0.07 1.40
N -0.52 -0.14 2.27
N -1.15 1.08 2.68
C -1.85 0.88 3.73
N -0.18 0.13 -1.48
C -0.25 0.49 -2.64
C -0.36 0.91 -3.88
H -0.21 -2.24 0.03
H 1.86 -2.49 -0.01
H 1.90 -0.29 -1.57
H 2.31 -0.02 0.82
H -1.93 -0.09 4.20
H -2.37 1.74 4.13
H -0.08 1.92 -4.14
H -0.74 0.25 -4.65

Bond lengths, start to saddle to product (Å; atoms in order): C7–H14 1.09, 1.48, 5.15; B1–C3 2.12, 2.03, 1.95; C3–H14 3.18, 1.30, 1.08